Addition, calculated (electronic energies, gas phase; relative to the pair in contact; closed-shell steps only; from a machine-learned potential, ±0.6 kcal/mol)

(reaction energy; kcal/mol)
CC(C)=C1C=CC=[S+]1.O | CC(C)(O)c1ccc[sH+]1 | 24.7
CC(C)=C1C=CC=[S+]1.O | CC(C)(O)C1=[S+]C=CC1 | 11.6
CC(C)=C1C=CC=[S+]1.O | CC(C)(O)C1C=CC=[S+]1 | 9.9
CC(C)=C1C=CC=[S+]1.O | CC(C)C1=[S+]C=CC1O | 23.1
CC(C)=C1C=CC=[S+]1.O | CC(C)=C1[CH+]CC(O)S1 | 23.4
CC(C)=C1C=CC=[S+]1.O | CC(C)=C1[CH+]C(O)CS1 | 30.0